Calculated relative energies of isomers, kcal/mol (gas phase, electronic energies; best shapes found; from a machine-learned potential, ±0.6 kcal/mol)

| isomer | energy |
|---|---|
| C=C1C=CSC(C)(C)C1=O | 0 |
| CC1=C=CSC(C)(C)C1=O | 36 |
| C#CC(=C)C(=O)C(C)(C)S | 40 |

---

| isomer | energy |
|---|---|
| NC1(F)CCOCC1 | 0 |
| N[C@@H]1COCC[C@@H]1F | 10 |
| C=CC(N)(F)CCO | 15 |
| CCOCCC(=N)F | 18 |

---

| isomer | energy |
|---|---|
| C=CC(=N)C=C=C(C)O | 0 |
| C=C=C(N)C=C=C(C)O | 15 |
| C=CC(=[NH2+])C=C=C(C)[O-] | 16 |

---

| isomer | energy |
|---|---|
| CCC(C)[Cl+]C(C)(C)C | 0 |
| CCC(C)[Cl+]CC(C)C | 8 |
| CCC(C)C(C)(C)[Cl+]C | 13 |

---

| isomer | energy |
|---|---|
| C=C1CC2(CCCC2)S1 | 0 |
| C#CCC1(S)CCCC1 | 17 |
| C#CCC(=S)CCCC | 31 |

---

| isomer | energy |
|---|---|
| CON(P)C(C)=S | 0 |
| C=C(S)N(P)OC | 16 |
| CO/[N+]([PH-])=C(/C)S | 25 |
| C=C([S-])[NH+](P)OC | 37 |

---

| isomer | energy |
|---|---|
| C=C=NC(=S)C(C)C(=C)F | 0 |
| C#C/N=C(\S)C(C)C(=C)F | 8 |
| C[C@H]1[C@]2(F)CC=C=N[C@]12S | 26 |

---

| isomer | energy |
|---|---|
| S=C1CCBN1 | 0 |
| N=C1CCBS1 | 14 |
| N=CCCB=S | 19 |
| CCBSC#N | 26 |
| N=C=CCBS | 44 |

---

| isomer | energy |
|---|---|
| C=C1C(=O)CNC1=O | 0 |
| C=C1C(=O)CN=C1O | 10 |
| C=C1C(=O)NC=C1O | 12 |
| C=CC(=O)CN=C=O | 13 |
| CC1=C([O-])[NH+]=CC1=O | 24 |
| C=C(C=O)C(=O)C=N | 34 |
| O=C1NCC2=C1CO2 | 48 |
| O=C1CNC2=C1CO2 | 53 |
| C=C1C(=O)N2CC12O | 55 |

---

| isomer | energy |
|---|---|
| C=C1CC[C@@H](OC)C[C@]1(Cl)Br | 0 |
| C=C1CCC[C@@H](OC)[C@]1(Cl)Br | 2 |
| CO/C=C\CC/C(C)=C(\Cl)Br | 21 |
| C=C[C@@H](OC)[C@](Cl)(Br)C(=C)C | 25 |